Isomers, calculated energies in kcal/mol (gas phase, electronic energies; best shapes found; ±0.4 kcal/mol)

| isomer | energy |
|---|---|
| BrC1C=NCC1 | 0.0 |
| BrC1=CCCN1 | 7.7 |
| N=C(Br)C1CC1 | 14.2 |
| BrC1=[NH+][CH-]CC1 | 37.3 |
| C=C[C-](Br)[NH+]=C | 45.4 |